Lowest calculated barriers found (gas phase, electronic energies; relative to the pair in contact; products in contact; closed-shell steps only; ±0.7 kcal/mol)

{"reactant": "C=CCCC=N.C=[N+]([O-])[O-]", "reactions_kcal_mol": [{"product": "C=CCC/C=[NH+]/[O-].C=N[O-]", "reaction_energy": 13.6, "barrier": 85.7, "type": "substitution at oxygen"}]}